Calculated reaction energies (gas phase, no zero-point energy; reactants and products apart; ±3 kJ/mol)

product, reaction energy (kJ/mol)

C=CC#CCl.CCC1(C)C=N1
CC[C@]1(C)[C@H]2C(Cl)=C=CCN21	-117  ([4+2] cycloaddition)
CC[C@]1(C)[C@H]2CC=C=C(Cl)N21	-108  ([4+2] cycloaddition)
CC=C=NC1CCC1
C1=CCC1.CCC#N	-6
CC#C/N=C/CCC	5